Loss of hydrogen fluoride: 5 computed examples (electronic energies, gas phase; products apart; closed-shell steps only; machine-learned potential, ±0.6 kcal/mol)

reaction energy, barrier in kcal/mol
CC(C)=NC(C)(F)CN → CC(C)=N/C(C)=C\N.F: +11.4, 42.1
CO[C@@H](C)[C@@](O)(F)CBr → COC(C)C(=O)CBr.F: +12.9, 46.9
CO/C(NO)=C(\O)F → COC(=C=O)NO.F: +19.5, 55.9
FC(F)[C@@H]1CC[C@@H](Br)C1 → F.F/C=C1/CCC(Br)C1: +21.4, 70.0
O=C[C@@]1(F)C[C@@H](F)O[C@@]1(F)Cl → F.O=C=C1C[C@@H](F)O[C@@]1(F)Cl: +9.2, 86.6